Loss of ketene, calculated (gas phase, no zero-point energy; relative to the pair in contact; products in contact; closed-shell steps only; ±0.7 kcal/mol)

(barrier, reaction energy; kcal/mol)
CP(C)CC(=O)Cl.[Cl-] | C=C=O.CP(C)Cl.[Cl-] | 39.4 | 15.3
NC(=O)CC(=O)Cl.[Cl-] | C=C=O.NC(=O)Cl.[Cl-] | 48.3 | 25.5
O=C(Cl)Cc1ccco1.[Cl-] | C=C=O.Clc1ccco1.[Cl-] | 59.2 | 27.5
Cc1ccc(CC(=O)Cl)cc1.[Cl-] | C=C=O.Cc1ccc(Cl)cc1.[Cl-] | 63.7 | 27.5